Lowest calculated barriers found (gas phase, no zero-point energy; relative to separate molecules; products apart, ions in contact; closed-shell steps only; from a machine-learned potential)

Start: CC1(N)C=CN1.NNOC1CC1
* C[C@]1(N)C[C@H](N(N)OC2CC2)N1, barrier 45.1 ± 0.8 kcal/mol   energy change -30.8 ± 0.8 kcal/mol  (addition)

* * *

Start: FC1(CBr)NN1
* [NH-]/[NH+]=C(/F)CBr, barrier 44.6 ± 0.4 kcal/mol   energy change +15.1 ± 0.4 kcal/mol  (ring opening)
* BrCC1=NN1.F, barrier 60.6 ± 0.4 kcal/mol   energy change +27.2 ± 0.4 kcal/mol  (loss of hydrogen fluoride)
* FC1(NBr)CN1, barrier 65.3 ± 0.6 kcal/mol   energy change +6.3 ± 0.4 kcal/mol
* N=C(CBr)NF, barrier 68.4 ± 2.1 kcal/mol   energy change +12.6 ± 0.4 kcal/mol
* BrC=C1NN1.F, barrier 72.0 ± 0.4 kcal/mol   energy change +29.5 ± 0.4 kcal/mol  (loss of hydrogen fluoride)

* * *

Start: CC1(N)OC[SiH2]C1=O
* CC(=O)C(=O)[SiH2]CN, barrier 60.6 ± 0.6 kcal/mol   energy change -1.3 ± 0.6 kcal/mol
* CC1(N)OC[SiH2]1.[C-]#[O+], barrier 65.9 ± 2.1 kcal/mol   energy change +15.4 ± 0.6 kcal/mol  (loss of carbon monoxide)
* CC1(N)OC[SiH]=C1O, barrier 75.4 ± 0.6 kcal/mol   energy change +25.2 ± 0.6 kcal/mol  ([1,3] hydrogen shift)

* * *

Start: COC(N)OC(=O)Cl
* COC=N.O=C(O)Cl, barrier 12.4 ± 0.6 kcal/mol   energy change +8.8 ± 0.6 kcal/mol
* COC(=O)Cl.NC=O, barrier 58.9 ± 0.6 kcal/mol   energy change -3.3 ± 0.6 kcal/mol
* CO.N=COC(=O)Cl, barrier 60.1 ± 0.6 kcal/mol   energy change +21.7 ± 0.6 kcal/mol  (loss of methanol)

* * *

Start: CNO[C@H](S)[C@H](O)CN
* CNO.NCC(O)C=S, barrier 38.4 ± 0.6 kcal/mol   energy change +16.0 ± 0.6 kcal/mol

* * *

Start: O[B-]1(O)OCC1Br
* O/C=C\B(O)O.[Br-], barrier 66.4 ± 0.5 kcal/mol   energy change -36.6 ± 0.6 kcal/mol  (loss of bromide)

* * *

Start: C/C=N\P1CNOC1(F)CC
* C=N.CC=[N+]=[P-].CCC(=O)F, barrier 39.8 ± 2.1 kcal/mol   energy change +11.1 ± 0.8 kcal/mol
* CC[N+]#P1C[N-]OC1(F)CC, barrier 55.4 ± 2.1 kcal/mol   energy change +51.6 ± 2.2 kcal/mol  ([1,5] hydrogen shift)
* C/C=N\P1CNO/C1=C\C.F, barrier 56.6 ± 0.8 kcal/mol   energy change +15.4 ± 0.8 kcal/mol  (loss of hydrogen fluoride)
* C/C=C(\F)ONC/P=N/CC, barrier 60.9 ± 0.8 kcal/mol   energy change +29.9 ± 0.8 kcal/mol
* C/C=N\PCNO/C(F)=C/C, barrier 79.5 ± 0.8 kcal/mol   energy change +26.2 ± 0.8 kcal/mol

* * *

Start: SC1CCCC=N1
* [S-]C1CCCC=[NH+]1, barrier 29.0 ± 0.5 kcal/mol   energy change +19.1 ± 0.5 kcal/mol  ([1,3] hydrogen shift)
* C1=CN=CCC1.S, barrier 47.2 ± 0.5 kcal/mol   energy change +18.7 ± 0.5 kcal/mol  (loss of hydrogen sulfide)
* C1CCN2SC2C1, barrier 70.6 ± 2.1 kcal/mol   energy change +18.5 ± 0.5 kcal/mol